Calculated reactions and barriers (electronic energies, gas phase; products apart; from a machine-learned potential, ±2 kJ/mol)

C=CN1[SiH2]CS[CH:2]([Cl:3])[CH2:1]1 → C=CN1[SiH2]CS[CH:2]=[CH:1]1.[ClH:3] (loss of hydrogen chloride): broken C1–H4, C2–Cl3; formed Cl3–H4; Ea = 165 kJ/mol, ΔE = 43 kJ/mol

C=CN1CC(Cl)[S:1][CH2:2][SiH2:3]1 → C=CN1C[C@H](Cl)[S:1][Si@@H:3]1[CH3:2] (rearrangement): broken S1–C2, Si3–H4; formed S1–Si3, C2–H4; Ea = 300 kJ/mol, ΔE = -117 kJ/mol

C=C[N:1]1C[CH:2](Cl)SC[SiH2]1 → C=C[NH+:1]1C[C-:2](Cl)SC[SiH2]1 (hydrogen shift): broken C2–H3; formed N1–H3; Ea = 301 kJ/mol, ΔE = 274 kJ/mol

---

CCC(C=[O:2])=[C:1]=S → CCC1=C[O:2][C:1]1=S (ring closure (ring of 4)): formed C1–O2; Ea = 116 kJ/mol, ΔE = 88 kJ/mol

O=C[C:3](=C=[S:4])[CH2:2][CH3:1] → O=C[C:3]#C[SH:4].[CH2:1]=[CH2:2] (loss of ethylene): broken C1–H5, C2–C3; formed S4–H5; Ea = 255 kJ/mol, ΔE = 205 kJ/mol

C[CH2:1]C(C=O)=[C:2]=S → C/[CH:1]=C(\C=O)[CH:2]=S ([1,3] hydrogen shift): broken C1–H3; formed C2–H3; Ea = 265 kJ/mol, ΔE = 7 kJ/mol

C[CH2:1]C(C=O)=[C:2]=S → C/[CH:1]=C(/C=O)[CH:2]=S ([1,3] hydrogen shift): broken C1–H3; formed C2–H3; Ea = 276 kJ/mol, ΔE = 6 kJ/mol